Calculated reactions, lowest barriers found (gas phase, no zero-point energy; reactants and products apart; closed-shell steps only)

NC/C(OBCO)=C1/C=CC1
→ C=CC=C=C(CN)OBCO: ΔE = 5 ± 1 kcal/mol, Ea = 42 ± 1 kcal/mol
→ NC[C@@H]1OB(CO)[C@@H]2C=C1C2: ΔE = 12 ± 1 kcal/mol, Ea = 91 ± 1 kcal/mol

* * *

C=C1NSCC(C)[SiH2]1
→ CC(=N)[SiH2]C(C)C=S: ΔE = 1 ± 1 kcal/mol, Ea = 46 ± 1 kcal/mol
→ CC1=NSCC(C)[SiH2]1: ΔE = -7 ± 1 kcal/mol, Ea = 62 ± 1 kcal/mol
→ C=C(N)[SiH2]C(C)C=S: ΔE = 2 ± 1 kcal/mol, Ea = 63 ± 1 kcal/mol

* * *

CC[C@@H](O)O[C@H](O)[C@H](O)Cl
→ CCC=O.OC(O)C(O)Cl: ΔE = 11 ± 1 kcal/mol, Ea = 48 ± 1 kcal/mol
→ CCC(O)O.O=CC(O)Cl: ΔE = 14 ± 1 kcal/mol, Ea = 51 ± 1 kcal/mol

* * *

CC(=C=CNO)NS
→ C/C(=C\C=N\O)NS: ΔE = -32 ± 1 kcal/mol, Ea = 42 ± 1 kcal/mol
→ C/C(=C/C=N/O)NS: ΔE = -31 ± 1 kcal/mol, Ea = 43 ± 1 kcal/mol
→ CC(/C=C\NO)=N\S: ΔE = -29 ± 1 kcal/mol, Ea = 46 ± 1 kcal/mol
→ CC#CCNO.N=S: ΔE = 35 ± 2 kcal/mol, Ea = 47 ± 1 kcal/mol
→ CC(=N)C#CNO.S: ΔE = 8 ± 1 kcal/mol, Ea = 53 ± 2 kcal/mol
→ CC(=C=C=N)NS.O: ΔE = -27 ± 1 kcal/mol, Ea = 70 ± 1 kcal/mol

* * *

CC(F)OSO.CO[SiH3]
→ CO[SiH2]OSOC(C)F.[H][H]: ΔE = -21 ± 1 kcal/mol, Ea = 35 ± 1 kcal/mol
→ CC(F)OS.CO[SiH2]O: ΔE = -44 ± 1 kcal/mol, Ea = 43 ± 1 kcal/mol

* * *

C[C@@]1(N)CN[C@@H](N)O1
→ CC(N)(O)C/N=C\N: ΔE = 1 ± 1 kcal/mol, Ea = 46 ± 1 kcal/mol
→ CC(N)(O)CNC=N: ΔE = 4 ± 1 kcal/mol, Ea = 53 ± 1 kcal/mol
→ C=C(N)CNC(N)O: ΔE = 12 ± 1 kcal/mol, Ea = 53 ± 1 kcal/mol
→ CC(N)(CN)OC=N: ΔE = 10 ± 1 kcal/mol, Ea = 54 ± 1 kcal/mol
→ CC(=N)CNC(N)O: ΔE = 7 ± 1 kcal/mol, Ea = 58 ± 1 kcal/mol
→ CC1(N)CN=C(N)O1.[H][H]: ΔE = 13 ± 1 kcal/mol, Ea = 68 ± 1 kcal/mol
→ CC1=CNC(N)O1.N: ΔE = 19 ± 1 kcal/mol, Ea = 76 ± 1 kcal/mol

* * *

FCCC1=C(S)SC=CO1
→ FCCC1=C([S-])[SH+]C=CO1: ΔE = 34 ± 1 kcal/mol, Ea = 43 ± 1 kcal/mol
→ FCC[C@@]12OC=CS[C@@H]1S2: ΔE = -1 ± 1 kcal/mol, Ea = 45 ± 1 kcal/mol
→ C#C.O=C(CCF)C(=S)S: ΔE = 33 ± 1 kcal/mol, Ea = 60 ± 1 kcal/mol
→ C=CC1=C(S)SC=CO1.F: ΔE = 10 ± 1 kcal/mol, Ea = 62 ± 1 kcal/mol
→ FCCC#CS.O=CC=S: ΔE = 44 ± 1 kcal/mol, Ea = 65 ± 1 kcal/mol
→ C=C1OC=CSC1=S.CF: ΔE = 19 ± 1 kcal/mol, Ea = 70 ± 1 kcal/mol
→ FCC[C@@]12O[C@@H]1CSC2=S: ΔE = -8 ± 1 kcal/mol, Ea = 71 ± 1 kcal/mol

* * *

N#CCN.O=C(F)ON1NN1S
→ N#CCNC(O)(F)ON1NN1S: ΔE = -7 ± 1 kcal/mol, Ea = 34 ± 1 kcal/mol
→ N=C(CN)SN1NN1OC(=O)F: ΔE = -9 ± 1 kcal/mol, Ea = 39 ± 1 kcal/mol